Computed reactant, transition state and product (gas phase, electronic energies; ±0.8 kcal/mol)

C=C(N)C(/N=C/C)=C(/C)NO → C=C(N)C(O)(/N=C/C)C(C)=N ([1,3] shift of a group)

Start (Å)
C 2.516 0.127 1.487
C 1.476 -0.594 1.030
N 1.221 -1.902 1.449
C 0.473 -0.067 0.080
N 0.120 -1.004 -0.930
C -1.115 -1.278 -1.070
C -1.596 -2.218 -2.120
C -0.013 1.195 0.096
C -0.907 1.774 -0.959
N 0.426 2.149 1.045
O -0.722 2.857 1.553
H 2.704 1.122 1.119
H 3.216 -0.299 2.193
H 2.030 -2.367 1.828
H 0.787 -2.460 0.731
H -1.864 -0.829 -0.411
H -2.117 -3.060 -1.663
H -2.315 -1.716 -2.769
H -0.764 -2.582 -2.715
H -1.933 1.873 -0.612
H -0.550 2.774 -1.206
H -0.894 1.166 -1.859
H 0.824 1.678 1.850
H -0.478 3.774 1.415

Saddle point (Å), 36.2 kcal/mol above the start
C 2.637 0.191 1.350
C 1.532 -0.478 0.958
N 1.193 -1.734 1.454
C 0.622 0.078 -0.039
N -0.026 -0.827 -0.856
C -1.270 -1.057 -0.692
C -2.020 -1.973 -1.590
C 0.431 1.461 -0.268
C -0.219 1.925 -1.539
N 0.543 2.335 0.709
O -1.174 1.297 1.523
H 2.888 1.144 0.917
H 3.305 -0.232 2.087
H 1.969 -2.244 1.844
H 0.659 -2.299 0.815
H -1.795 -0.556 0.130
H -2.473 -2.777 -1.009
H -2.836 -1.426 -2.063
H -1.367 -2.390 -2.352
H -1.303 1.845 -1.449
H 0.029 2.971 -1.692
H 0.102 1.338 -2.397
H 0.905 1.883 1.543
H -1.808 1.635 2.174

Product (Å), -41.7 kcal/mol from the start
C 2.600 0.076 0.806
C 1.384 -0.471 0.774
N 1.089 -1.779 1.195
C 0.111 0.307 0.478
N -0.666 -0.480 -0.481
C -1.892 -0.699 -0.229
C -2.747 -1.471 -1.174
C 0.403 1.661 -0.175
C 0.810 1.652 -1.617
N 0.304 2.757 0.461
O -0.550 0.547 1.705
H 2.744 1.124 0.593
H 3.466 -0.512 1.074
H 1.916 -2.326 1.379
H 0.487 -2.259 0.540
H -2.355 -0.321 0.684
H -3.162 -2.348 -0.674
H -3.594 -0.861 -1.493
H -2.175 -1.782 -2.043
H -0.053 1.426 -2.243
H 1.200 2.631 -1.878
H 1.554 0.883 -1.811
H -0.001 2.564 1.414
H -0.351 -0.202 2.275

Changing bonds at start, saddle and product (Å; atoms numbered as listed): N10–O11 1.44, 2.16, 2.68; C4–O11 3.48, 2.67, 1.41


C/C=C(/[C@H](Cl)ON)[C@@H]1CO1 → C=C/C(=C\ON)C1CO1.Cl (loss of hydrogen chloride)

Start (Å)
C 2.435 -0.258 1.119
C 1.433 -0.084 0.023
C 0.108 0.029 0.162
C -0.768 0.213 -1.039
Cl -1.489 -1.412 -1.523
O -0.039 0.714 -2.093
N -0.959 1.137 -3.117
C -0.574 0.034 1.486
C -1.698 -0.845 1.834
O -1.915 0.533 1.521
H 2.987 -1.187 0.973
H 1.991 -0.290 2.109
H 3.167 0.551 1.095
H 1.830 -0.054 -0.982
H -1.642 0.822 -0.834
H -0.983 0.356 -3.769
H -0.435 1.876 -3.573
H 0.031 0.392 2.309
H -2.070 -1.544 1.098
H -1.854 -1.101 2.875

Saddle point (Å), 40.7 kcal/mol above the start
C 1.992 -0.734 0.770
C 1.436 0.351 0.060
C 0.160 0.858 0.308
C -0.630 1.070 -0.796
Cl 0.072 -2.142 -1.222
O -0.133 1.149 -2.006
N -1.113 0.622 -2.942
C -0.509 0.653 1.624
C -1.349 -0.532 1.843
O -1.923 0.767 1.619
H 1.320 -1.469 0.048
H 1.657 -0.912 1.784
H 3.026 -0.984 0.567
H 1.873 0.575 -0.906
H -1.712 1.070 -0.715
H -0.909 -0.381 -2.893
H -0.743 0.956 -3.826
H -0.024 1.111 2.479
H -1.457 -1.233 1.026
H -1.478 -0.907 2.850

Product (Å), +11.4 kcal/mol from the start
C 2.336 -0.229 1.215
C 1.583 0.183 0.186
C 0.161 0.483 0.280
C -0.580 0.828 -0.789
Cl -0.283 -2.469 -1.890
O -0.018 0.924 -2.021
N -1.050 0.887 -3.024
C -0.497 0.439 1.612
C -1.280 -0.721 2.048
O -1.920 0.488 1.629
H -0.154 -1.513 -1.042
H 1.925 -0.362 2.207
H 3.386 -0.442 1.084
H 2.034 0.298 -0.791
H -1.637 1.040 -0.733
H -0.948 -0.039 -3.432
H -0.705 1.543 -3.717
H -0.029 1.043 2.384
H -1.395 -1.554 1.365
H -1.374 -0.943 3.103

Changing bonds at start, saddle and product (Å; atoms numbered as listed): C1–H11 1.09, 1.23, 3.60; C4–Cl5 1.84, 3.32, 3.49; Cl5–H11 5.13, 1.90, 1.28


O=C=C(Br)C(O)(Cl)/C=C/CO → Cl.O=C=C(Br)C(=O)/C=C/CO (loss of hydrogen chloride)

Start (Å)
O 1.982 1.543 -2.169
C 1.435 1.881 -1.205
C 0.832 2.298 -0.109
Br 0.809 4.157 0.173
C 0.157 1.355 0.826
O -1.188 1.682 0.882
Cl 0.871 1.562 2.501
C 0.431 -0.070 0.425
C -0.480 -0.838 -0.167
C -0.212 -2.248 -0.594
O -1.105 -3.168 0.016
H -1.585 1.170 1.595
H 1.430 -0.434 0.627
H -1.471 -0.441 -0.356
H 0.789 -2.546 -0.288
H -0.265 -2.324 -1.683
H -1.962 -3.087 -0.404

Saddle point (Å), 21.5 kcal/mol above the start
O 2.891 1.717 -1.684
C 1.987 2.005 -1.046
C 0.930 2.374 -0.306
Br 0.736 4.214 -0.027
C 0.088 1.397 0.270
O -1.027 1.807 0.799
Cl 0.577 0.938 2.824
C 0.347 -0.017 0.033
C -0.666 -0.868 -0.166
C -0.478 -2.312 -0.511
O -1.331 -3.156 0.238
H -0.964 1.379 1.728
H 1.380 -0.337 -0.026
H -1.684 -0.504 -0.085
H 0.540 -2.620 -0.280
H -0.634 -2.454 -1.585
H -2.225 -3.073 -0.100

Product (Å), -8.3 kcal/mol from the start
O 3.048 1.838 -2.035
C 2.144 2.129 -1.381
C 1.106 2.470 -0.627
Br 0.915 4.302 -0.280
C 0.161 1.499 -0.077
O -0.769 1.882 0.615
Cl -2.425 0.394 2.835
C 0.408 0.078 -0.407
C -0.465 -0.874 -0.072
C -0.266 -2.330 -0.347
O -0.181 -3.073 0.858
H -1.770 1.072 1.946
H 1.324 -0.179 -0.927
H -1.372 -0.593 0.451
H 0.673 -2.497 -0.871
H -1.080 -2.702 -0.978
H -0.982 -2.924 1.368

Bond lengths, start to saddle to product (Å; atoms in order): C5–Cl7 1.83, 2.64, 4.05; O6–H12 0.96, 1.02, 1.85; Cl7–H12 2.65, 1.94, 1.29